Calculated reaction energies (gas phase, no zero-point energy; reactants and products apart; closed-shell steps only; from a machine-learned potential)

**C=CC1=CNC1.C=CSC(=O)Cl**

| product | reaction energy (kcal/mol) |
|---|---|
| O=C(Cl)S[C@H]1CC=C2CN[C@@H]2C1 | -43 ± 1 |
| C=CC1(CCSC(=O)Cl)C=NC1 | -28 ± 1 |
| C=C[C@]1([C@@H](C)SC(=O)Cl)C=NC1 | -29 ± 1 |
| C=CS[C@H](Cl)O[C@H]1NC=C1C=C | 5 ± 1 |

**C[C@H]1O[C@@H]2O[C@@H]2S1**

| product | reaction energy (kcal/mol) |
|---|---|
| CC1OCC(=O)S1 | -27 ± 1 |

**C=CC(C)/C(C=O)=C/C**

| product | reaction energy (kcal/mol) |
|---|---|
| C=CC1(C=O)[C@H](C)[C@H]1C | 5 ± 1 |
| C=C[C@H](C=O)[C@H](C)C=C | 6 ± 1 |

**COC1=COCC1**

| product | reaction energy (kcal/mol) |
|---|---|
| COC1(C=O)CC1 | 4 ± 1 |
| COC1[C]OCC1 | 40 ± 1 |
| COC1=C[OH+]C[CH-]1 | 72 ± 1 |

**C/C(CC#CN=O)=N/CCl**

| product | reaction energy (kcal/mol) |
|---|---|
| CC1=N[C@H](Cl)[C@H](C#[N+][O-])C1 | -54 ± 1 |
| [O-][N+]#CC1CC(=NCCl)C1 | -28 ± 1 |
| CC1(/N=C/Cl)C/C1=C\N=O | -8 ± 2 |
| C=C(CC#CN=O)NCCl | 1 ± 1 |
| C=C=CN=O.C=C=NCCl | 21 ± 1 |

**C[C@H]1O[C@]2(COCO2)[C@@H]1Br**

| product | reaction energy (kcal/mol) |
|---|---|
| Br/C=C1\COCO1.CC=O | 16 ± 1 |
| CC(O)/C(Br)=C1\COCO1 | 1 ± 1 |

**C=C(C)C1CO1.O=C(F)OCF**

| product | reaction energy (kcal/mol) |
|---|---|
| C=C(C[C@](O)(F)OCF)[C@@H]1CO1 | -5 ± 1 |
| C/C(CC(O)(F)OCF)=C1\CO1 | 1 ± 1 |
| C/C(COC(F)OCF)=C1\CO1 | 14 ± 1 |
| C=C(CCF)C1CO1.O=C(O)F | -6 ± 1 |

**CS/C(F)=C(C)\N=C/O**

| product | reaction energy (kcal/mol) |
|---|---|
| CSC(F)/C(C)=N\C=O | -6 ± 1 |
| CS[C@]1(F)C(C)=N[C@H]1O | 8 ± 1 |
| C/C(=N/C(C)O)C(F)=S | 2 ± 1 |

**FC1=C(F)C(=S)C1**

| product | reaction energy (kcal/mol) |
|---|---|
| C=C(F)C(F)=C=S | 5 ± 1 |
| FC1=C(F)C(S)=C1 | 43 ± 1 |
| F[C@H]1[C@@H]2C(=S)[C@@]12F | 24 ± 1 |

**C=C(C)C(=S)C(C)SCC**

| product | reaction energy (kcal/mol) |
|---|---|
| CCSC1(C)SC1=C(C)C | 4 ± 1 |
| C=C(C)/C(S)=C(/C)SCC | 1 ± 1 |

**CCC=C=NOC(C)N**

| product | reaction energy (kcal/mol) |
|---|---|
| CC(N)=O.CCCC#N | -69 ± 1 |
| CC=N.CCC=C=NO | 20 ± 1 |
| CC/C=C/N=O.CC=N | 16 ± 1 |
| C=CN.CC/C=C\N=O | 20 ± 1 |

**N/N=C\C1CP1O**

| product | reaction energy (kcal/mol) |
|---|---|
| NN/C=C/CP=O | 5 ± 1 |
| N=N/C=C/CPO | 8 ± 1 |
| NN/C=C\C=P\O | 6 ± 1 |
| CP(O)/C=C/N=N | 2 ± 1 |
| N/N=C\CCP=O | -1 ± 1 |